Easiest reactions found, calculated (electronic energies, gas phase; products apart; from a machine-learned potential, ±0.6 kcal/mol)

Reactions of NC1(Cl)COC1(F)F
  Cl.N=C1COC1(F)F   Ea = 38.6 kcal/mol   ΔE 18.2 kcal/mol
  F.O=C(F)C1(Cl)CN1   Ea = 58.4 kcal/mol   ΔE 10.0 kcal/mol
  C=C(N)Cl.O=C(F)F   Ea = 63.5 kcal/mol   ΔE -0.6 kcal/mol
  N[C@@]1(F)CO[C@@]1(F)Cl   Ea = 65.6 kcal/mol   ΔE 5.9 kcal/mol
  N=C(Cl)COC(F)F   Ea = 100.5 kcal/mol   ΔE -4.5 kcal/mol

---

Reactions of C#CC1=C(N)O[C@@H](C)[C@H](S)C1
  C=C=C1C[C@@H](S)[C@H](C)OC1=N   Ea = 43.9 kcal/mol   ΔE 1.4 kcal/mol